Loss of methane, calculated barrier and reaction energy (gas phase, electronic energies; products apart; closed-shell steps only)

barrier, reaction energy in kJ/mol
CC/N=C(/CC)SC | C.C/C=N/C(=S)CC | 282 ± 2 | +46 ± 2
C/C(=C/O)C(C)F | C.C/C(C=O)=C\F | 284 ± 2 | +52 ± 2
CC/N=C(/CC)SC | C.C/C=N\C(=S)CC | 289 ± 2 | +51 ± 2
CO/C=N/C(C)(C)O | C.CO/C=N/C(C)=O | 348 ± 2 | +13 ± 2
CNCCC[SiH3] | C.C1CN[SiH2]C1 | 363 ± 2 | -94 ± 2
COCN1CCC=N1 | C.O=CN1CCC=N1 | 379 ± 9 | -63 ± 2
CNCC(F)OC | C.C=NCC(O)F | 383 ± 2 | +15 ± 2
CC[C@@]1(Cl)C[C@@]1(C)O | C.CCC1(Cl)CC1=O | 410 ± 2 | +111 ± 2
CCCC#C[SiH](C)CC | C.C/C=[SiH]/C#CCCC | 414 ± 3 | +211 ± 3
C=C(C)C1(F)OC(P)=[O+][BH-]1C | C.C#CC1(F)OC(P)=[O+][BH-]1C | 499 ± 3 | +167 ± 3